Computed reactant, transition state and product (gas phase, no zero-point energy; from a machine-learned potential, ±0.7 kcal/mol)

N#CN(C=S)[C@H]1OCO[C@@H]1O → N#C/N=C/S[C@H]1OCO[C@@H]1O ([1,3] shift of a group)

17
reactant, positions in Å
N -2.5 0.0 1.9
C -1.4 -0.4 1.5
N -0.3 -0.8 1.1
C 0.5 -1.6 1.9
S 2.0 -2.1 1.5
C 0.2 -0.5 -0.3
O -1.0 -0.2 -1.1
C -1.0 1.2 -1.1
O 0.1 1.7 -0.3
C 1.0 0.7 -0.4
O 1.8 0.7 -1.5
H 0.1 -1.7 2.9
H 0.6 -1.4 -0.7
H -1.0 1.6 -2.1
H -2.0 1.6 -0.6
H 1.7 0.8 0.5
H 1.3 0.5 -2.3

17
transition state, 44.0 kcal/mol above the reactant
N -2.5 0.8 2.3
C -1.6 0.2 2.0
N -0.6 -0.5 1.4
C 0.2 -1.3 2.1
S 1.4 -2.2 1.5
C 0.5 -0.7 -0.9
O -0.7 -0.5 -1.4
C -1.1 0.8 -1.2
O 0.1 1.5 -0.9
C 1.1 0.6 -0.6
O 2.3 0.8 -1.4
H -0.1 -1.4 3.2
H 0.9 -1.7 -1.0
H -1.5 1.2 -2.1
H -1.7 0.8 -0.3
H 1.4 0.7 0.5
H 2.0 0.9 -2.3

17
product, 4.3 kcal/mol relative to the reactant
N -2.4 1.1 3.4
C -1.7 0.5 2.6
N -0.9 0.0 1.6
C -0.3 -1.1 1.9
S 0.7 -1.9 0.8
C 0.7 -0.9 -0.7
O -0.6 -0.8 -1.4
C -0.9 0.6 -1.4
O 0.3 1.3 -1.4
C 1.2 0.6 -0.6
O 2.5 0.7 -1.0
H -0.4 -1.6 2.8
H 1.4 -1.5 -1.4
H -1.4 0.7 -2.4
H -1.5 0.8 -0.6
H 1.1 0.9 0.5
H 2.5 0.7 -1.9

Bond lengths, start to saddle to product (Å; atoms in order): N3-C6 1.48, 2.49, 3.00; S5-C6 3.08, 2.93, 1.82


CC(Cl)(Cl)C(N)C=O → C=C(Cl)C(N)C=O.Cl (loss of hydrogen chloride)

15
reactant, positions in Å
C -1.1 0.9 -0.9
C 0.3 0.9 -0.5
Cl 0.8 2.3 0.3
Cl 1.4 0.8 -2.0
C 0.7 -0.4 0.3
N 0.4 -1.6 -0.4
C -0.1 -0.3 1.6
O -0.6 -1.3 2.1
H -1.7 1.0 -0.0
H -1.3 1.7 -1.6
H -1.4 -0.0 -1.5
H 1.7 -0.2 0.6
H 0.1 -2.3 0.3
H 1.2 -1.9 -0.9
H -0.1 0.6 2.2

15
transition state, 53.0 kcal/mol above the reactant
C -0.8 0.9 -1.3
C 0.1 0.9 -0.2
Cl 0.9 2.3 0.2
Cl 2.0 -0.1 -2.1
C 0.4 -0.3 0.6
N -0.1 -1.5 -0.0
C -0.4 -0.1 2.0
O -1.0 -1.0 2.5
H -1.5 0.1 -1.3
H -1.1 1.9 -1.7
H 0.1 0.5 -2.1
H 1.4 -0.2 0.9
H -0.2 -2.2 0.7
H 0.6 -1.8 -0.7
H -0.2 0.9 2.5

15
product, 14.3 kcal/mol relative to the reactant
C -1.0 1.0 -1.2
C -0.1 1.0 -0.2
Cl 0.7 2.5 0.4
Cl 2.2 -0.5 -2.5
C 0.3 -0.2 0.6
N -0.2 -1.4 -0.0
C -0.3 -0.1 2.0
O -0.8 -1.0 2.6
H -1.5 0.1 -1.5
H -1.2 2.0 -1.7
H 1.1 0.2 -2.2
H 1.4 -0.2 0.8
H -0.5 -2.1 0.7
H 0.5 -1.9 -0.5
H -0.2 0.9 2.5

Bond lengths, start to saddle to product (Å; atoms in order): C1-H11 1.09, 1.17, 2.48; C2-Cl4 1.79, 2.81, 3.58; Cl4-H11 2.89, 1.98, 1.28